Calculated relative energies of isomers, kJ/mol (electronic energies, gas phase; best shapes found; ±2 kJ/mol)

OC(=S)C(F)Cl < O/C(S)=C(\F)Cl < O[C]C(F)(S)Cl
0, 70, 231

CC1=NCC(N)C1 < CC(C)=NCC=N < C/N=C(/C)CC=N < C[C@]12C[C@H](CN1)N2
0, 64, 77, 106